Calculated relative energies of isomers, eV (electronic energies, gas phase; best shapes found; ±0.02 eV)

isomer,energy
C/C(O)=N/OC(=O)CC(=O)O,0.00
CC(=O)NOC(=O)CC(=O)O,0.02
C=C(O)NOC(=O)CC(=O)O,0.95

isomer,energy
N#Cc1oc(N)nc1Br,0.00
N#C/C(O)=C(/Br)N=C=N,1.12
N#CC(=O)C1(Br)N=C1N,1.66
N=C1C(=O)C2(Br)C(=N)N12,2.86
NC1(N=C=C=O)N=C1Br,3.90

isomer,energy
CO[SiH](O)CC=S,0.00
CSC(=O)C[SiH2]O,0.40
COC(=S)C[SiH2]O,0.99
CO/C(C)=[S+]/[SiH2][O-],2.17

isomer,energy
CC(C1=CCO1)C(Cl)Cl,0.00
C/C(=C\C1CO1)C(Cl)Cl,0.08
CC(=C=CCO)C(Cl)Cl,0.10

isomer,energy
C=NCC(=O)CC,0.00
C/C=C1/CNCO1,0.07
C=NC/C(O)=C/C,0.35

isomer,energy
CC(C)=NNCBr,0.00
CC(C)/N=N/CBr,0.36
CC(C)N/N=C/Br,0.42
C=NN(Br)C(C)C,1.08